Computed reactions, easiest found (electronic energies, gas phase; reactants and products apart; closed-shell steps only; from a machine-learned potential)

# C=C=CCCP.C=NC1(O)CO1
→ C=NC1(OC(=C)CCCP)CO1: barrier 2.45 ± 0.04 eV   energy change -1.24 ± 0.04 eV  (addition)
# C/C=C\CSNO
→ C=CCC.ON=S: barrier 1.54 ± 0.02 eV   energy change 0.88 ± 0.02 eV
→ C=CC=C.ONS: barrier 2.10 ± 0.02 eV   energy change 1.05 ± 0.02 eV  (loss of butadiene)
→ C/C=C\CS.N=O: barrier 2.48 ± 0.02 eV   energy change 1.05 ± 0.09 eV
→ C=CCC.[O-][NH+]=S: barrier 2.50 ± 0.02 eV   energy change 0.80 ± 0.02 eV
→ CC1CCSNO1: barrier 2.82 ± 0.02 eV   energy change -0.58 ± 0.02 eV